Calculated barriers (gas phase, electronic energies; relative to separate molecules; closed-shell steps only)

Start: N=C(N)CCS.NC(N)O
1. N.N=C(CCS)OC(N)N; activation energy 51.8 ± 0.7 kcal/mol
2. N.N=C(CCS)NC(N)O; activation energy 57.2 ± 0.7 kcal/mol

* * *

Start: CC(F)(F)N=O.NC(N)F
1. CC(F)(F)N(O)NC(N)F; activation energy 31.1 ± 0.7 kcal/mol

* * *

Start: CC1CON1CN
1. C/C=N\CN.C=O; activation energy 42.2 ± 2.1 kcal/mol
2. C=N.CC1CON1; activation energy 60.1 ± 0.5 kcal/mol
3. CC1COCN1N; activation energy 60.5 ± 0.5 kcal/mol

* * *

Start: C/C(N)=C\O.C=C1CC1(O)Br
1. C[C@]1([C@](C)(N)C=O)C[C@]1(O)Br; activation energy 17.6 ± 0.8 kcal/mol
2. C[C@]1([C@](C)(N)C=O)C[C@@]1(O)Br; activation energy 18.1 ± 0.8 kcal/mol
3. CC(=N)[C@H](O)C[C@@H]1C[C@]1(O)Br; activation energy 24.5 ± 0.8 kcal/mol

* * *

Start: C=N[C@]1(C)C[C@@H](C)[C@@H]1C
1. C=CC(C)C/C(C)=N\C; activation energy 43.0 ± 0.6 kcal/mol
2. C=CC(C)C/C(C)=N/C; activation energy 45.9 ± 0.6 kcal/mol
3. C[C@@H]1C[C@@]2(C)NCC[C@@H]12; activation energy 72.3 ± 2.1 kcal/mol
4. C=NC(=C)CC(C)CC; activation energy 97.5 ± 0.6 kcal/mol

* * *

Start: C[C@H]1[C@H]2C[C@]1(C)N[C@]2(C)S
1. C[C@H]1[C@H]2C[C@]1(C)[NH2+][C@]2(C)[S-]; activation energy 26.6 ± 0.7 kcal/mol
2. CC1=N[C@](C)(S)[C@H](C)[C@@H]1C; activation energy 87.8 ± 0.7 kcal/mol

* * *

Start: CC[C@](C)(S)[C@H](N)OC
1. CCC(C)(S)C=N.CO; activation energy 58.0 ± 0.6 kcal/mol
2. CC.COC(N)C(C)=S; activation energy 77.9 ± 0.6 kcal/mol

* * *

Start: CCN/C(=N/C)C(=N)N
1. CCN/C(C#N)=N/C.N; activation energy 64.7 ± 0.6 kcal/mol

* * *

Start: C=C[C@]1(N=O)[C@H]2C(=O)CC[C@H]21
1. C=CC1=[N+]([O-])[C@H]2C(=O)CC[C@@H]12; activation energy 25.5 ± 0.8 kcal/mol
2. C=CC1(N=O)C=CCC(O)=C1; activation energy 89.5 ± 0.8 kcal/mol
3. C=C[C@]1(N=O)C[C@H]1CC=C=O; activation energy 91.9 ± 0.8 kcal/mol

* * *

Start: C=C(SC)C(C)=C=S
1. CSC1=C(C)C(=S)C1; activation energy 23.9 ± 0.6 kcal/mol
2. C=[S+]C(=C)/C(C)=C/[S-]; activation energy 43.3 ± 2.1 kcal/mol
3. C=C1SCC(S)=C1C; activation energy 47.4 ± 0.6 kcal/mol

* * *

Start: NC(=S)S[C@]12C[C@H]1NC2=O
1. N=CCC(=C=O)SC(N)=S; activation energy 33.0 ± 0.7 kcal/mol
2. N=C(S)S[C@]12C[C@H]1NC2=O; activation energy 40.9 ± 0.7 kcal/mol
3. N=C=O.NC(=S)SC1=CC1; activation energy 64.1 ± 0.7 kcal/mol
4. NC(=S)S[C@]12C[C@H]1N=C2O; activation energy 70.1 ± 0.7 kcal/mol
5. NC(=S)S[C@@H]1C[C@H]1N=C=O; activation energy 103.1 ± 0.7 kcal/mol

* * *

Start: CN/C=C(/O)SC
1. CNC=C=O.CS; activation energy 52.3 ± 0.5 kcal/mol
2. CNCC(=O)SC; activation energy 53.9 ± 0.5 kcal/mol